Easiest reactions found, calculated (gas phase, electronic energies; reactants and products apart; closed-shell steps only; machine-learned potential)

C=C/C=C(\NC)C(=N)F

| product | barrier (kcal/mol) | reaction energy (kcal/mol) | kind |
|---|---|---|---|
| C/C=C\C(=N\C)C(=N)F | 34.3 ± 0.6 | 5.0 ± 0.6 | [1,5] hydrogen shift |
| CC/C=C\C(=N)C(=N)F | 64.4 ± 0.6 | -3.5 ± 0.6 | [1,5] shift of a group |

C=C(OC)SS.C=NC=C=C=O

| product | barrier (kcal/mol) | reaction energy (kcal/mol) | kind |
|---|---|---|---|
| COC1(SS)CCN=CC1=C=O | 11.5 ± 0.9 | -60.8 ± 0.9 | [4+2] cycloaddition |
| CO/C(=C\C/N=C\C=C=O)SS | 18.1 ± 0.9 | -40.2 ± 0.8 | addition |
| C=NC#CC(=O)C(C)(OC)SS | 38.8 ± 0.8 | -21.7 ± 0.8 | addition |

CC[C@@H]1C[C@@H](S)N1C

| product | barrier (kcal/mol) | reaction energy (kcal/mol) | kind |
|---|---|---|---|
| CCC1CC([S-])[NH+]1C | 29.1 ± 0.6 | 12.6 ± 0.6 | [1,3] hydrogen shift |
| C/N=C\S.C=CCC | 65.0 ± 2.1 | 13.3 ± 0.6 | retro-[2+2] cycloaddition |
| CCC(C)N(C)C=S | 69.4 ± 0.6 | -20.3 ± 0.6 |  |

C=CC(C)BC.CC[SiH]1CS1

| product | barrier (kcal/mol) | reaction energy (kcal/mol) | kind |
|---|---|---|---|
| CB[C@@H](C)CC[Si@]1(CC)CS1 | 33.5 ± 0.8 | -31.5 ± 0.8 | addition |
| C=C[C@@H](C)BC[Si@H](CC)SC | 54.1 ± 0.8 | -31.2 ± 0.8 |  |

C/C(=C/C(S)CCl)NCO

| product | barrier (kcal/mol) | reaction energy (kcal/mol) | kind |
|---|---|---|---|
| CC(/C=C\CCl)=N\CO.S | 33.0 ± 0.7 | 21.2 ± 0.7 | loss of hydrogen sulfide |
| C=O.CC(=N)CC(S)CCl | 47.3 ± 0.7 | 14.1 ± 0.7 | loss of formaldehyde |
| C/C(N)=C/C(S)CCl.C=O | 47.7 ± 0.7 | 16.0 ± 0.7 | loss of formaldehyde |
| CC(/C=C\S)=N\CO.CCl | 73.8 ± 0.7 | 19.4 ± 0.7 | loss of chloromethane |

CNN(O)C(C)=C(C)C

| product | barrier (kcal/mol) | reaction energy (kcal/mol) | kind |
|---|---|---|---|
| C/C(=N\O)C(C)C.C=N | 44.2 ± 0.6 | -12.0 ± 0.6 |  |